Easiest reactions found, calculated (gas phase, no zero-point energy; relative to the pair in contact; products in contact; from a machine-learned potential, ±0.5 kcal/mol)

{"reactant": "C/C=C/C=O.[C-]#N", "reactions_kcal_mol": [{"product": "CC(C#N)/C=C/[O-]", "barrier": 12.1, "reaction_energy": -7.5, "type": "addition"}, {"product": "C#N.C=C/C=C/[O-]", "barrier": 15.8, "reaction_energy": 4.9, "type": "hydrogen transfer between molecules"}, {"product": "C#N.CC=C=C[O-]", "barrier": 29.3, "reaction_energy": 28.2, "type": "hydrogen transfer between molecules"}, {"product": "CC(C=O)[CH-]C#N", "barrier": 32.2, "reaction_energy": 0.7}]}